Isomers, calculated energies in kcal/mol (gas phase, no zero-point energy; best shapes found; from a machine-learned potential, ±0.6 kcal/mol)

CCC1=C(C)SC(C)O1 < C=CSC(C)C(=O)CC < C=COC(CC)C(C)=S < C=CO/C(CC)=C(/C)S
0.0, 5.5, 21.1, 22.5

N=CCOC(=O)C(=N)Cl < O=C1O[C@H]2C[C@]1(Cl)NN2 < ClC1=C2OCC(NN1)O2
0.0, 2.2, 66.2

CC/C=C(\C#N)CSC < CC[C@H]1[C@H](C#N)[C@@H]1SC < C/C=C\C(C=C=N)SC < CC[C@H]1C(=C=N)[C@@H]1SC
0.0, 6.5, 28.3, 42.2

C=C/C(C)=C/C=N < C=C/C(C)=C\C=N < CC1=CCC1C=N < C=C=CC/C=C/N < C[C@]12C=C[C@H]1CN2
0.0, 1.1, 11.7, 21.8, 28.1